[1,3] shift of a group, calculated (gas phase, no zero-point energy; closed-shell steps only; machine-learned potential, ±3 kJ/mol)

(barrier, reaction energy; kJ/mol)
[S+]#CC1=P2=[B-](S)OC1CO2 → S=C1B(S)OC2COP=C12: 165, -49
CCNC#CC1(O)CCO1 → CCNC1=C=C(O)CCO1: 179, -81
C=C[C@@]1(C#N)C(C)=C[C@@]1(N)F → C=C[C@]1(C#N)C(N)=C[C@]1(C)F: 187, -7
C=C[C@@]1(Cl)O[C@@H]1Cl → ClC/C=C1/OC1Cl: 233, +35
C=C(OC)N(N)C(Cl)CC → CCC(=O)N(N)C(Cl)CC: 296, -140
CC/C(Br)=C/OC → CCC(C)(Br)C=O: 332, -94